Computed reactions and their energies (gas phase, no zero-point energy; reactants and products apart; closed-shell steps only; from a machine-learned potential)

Start: C/N=C(\Cl)C#N
1. C=N[C]C#N.Cl; ΔE +52.7 ± 0.4 kcal/mol  (loss of hydrogen chloride)
Start: C=C1CC(=N)C=C(N)O1
1. C=C1CC(=N)CC(=N)O1; ΔE +1.6 ± 0.6 kcal/mol  ([1,3] hydrogen shift)
2. C=C1CC([NH-])=CC(=N)[OH+]1; ΔE +57.2 ± 0.6 kcal/mol  ([1,3] hydrogen shift)
3. C=C=C.N=C=CC(N)=O; ΔE +41.7 ± 0.7 kcal/mol  (retro-[4+2] cycloaddition)
4. CC(=O)CC(=N)C=C=N; ΔE +11.1 ± 0.6 kcal/mol
Start: CC1(O)NN1F.CC1ON[SiH2]1
1. CC1(O)N=N1.CC1ON[SiH2]1.F; ΔE -29.8 ± 0.8 kcal/mol  (loss of hydrogen fluoride)
2. CCON[SiH2]OC1(C)NN1F; ΔE -52.2 ± 0.8 kcal/mol
Start: CC1=C(C=O)OO1.NOC1=C2CC21
1. C[C@@H]1OO[C@@]1(C=O)[C@]1(ON)C2=C[C@@H]21; ΔE -22.2 ± 0.9 kcal/mol  (addition)
Start: OC1(Br)CC1
1. Br.O=C1CC1; ΔE +21.8 ± 0.4 kcal/mol  (loss of hydrogen bromide)
2. Br.OC1=CC1; ΔE +44.1 ± 0.4 kcal/mol  (loss of hydrogen bromide)
3. CCC(=O)Br; ΔE -29.9 ± 0.3 kcal/mol
4. BrC1=CC1.O; ΔE +40.4 ± 0.3 kcal/mol  (loss of water)
Start: C/C=C/C(C)N[SiH2]Cl
1. C/C=C/CC.N=[SiH]Cl; ΔE +41.5 ± 0.6 kcal/mol
2. CC1=C[C@@H](C)N[Si@H]1Cl.[H][H]; ΔE +7.1 ± 0.6 kcal/mol  (loss of hydrogen)
3. CC[C@@H]1[C@H](C)N1[SiH2]Cl; ΔE +10.5 ± 0.6 kcal/mol
4. CC[C@@H]1[C@@H](C)N1[SiH2]Cl; ΔE +10.9 ± 0.6 kcal/mol
5. C=C/C=C/C.N[SiH2]Cl; ΔE +14.4 ± 0.6 kcal/mol
6. CCC/C(C)=N/[SiH2]Cl; ΔE -3.5 ± 0.6 kcal/mol